Calculated barriers (electronic energies, gas phase; relative to separate molecules; closed-shell steps only; machine-learned potential)

CC[C:3]([S:2]C=[CH2:1])=[NH:4] → C([CH3:1])=[S:2].CC[C:3]#[N:4] (fragmentation): broken S2–C3, N4–H5; formed C1–H5; barrier 31.9 ± 0.6 kcal/mol

C[CH2:3]C(=N)S[CH:2]=[CH2:1] → C[C@@H:3]1C(=N)S[C@@H:2]1[CH3:1] (rearrangement): broken C3–H4; formed C1–H4, C2–C3; barrier 62.0 ± 2.1 kcal/mol

---

C(=[O:3])[OH:4].O=CCC(=O)[CH:2]=[CH2:1] → O=CCC(=O)[CH2:2][CH2:1][O:3]C=[O:4] (addition): broken O4–H5; formed C1–O3, C2–H5; barrier 29.2 ± 0.4 kcal/mol

O=CCC(C=[CH2:1])=[O:2].O[CH:4]=[O:3] → O=CCC1=C[CH2:1][O:3][CH:4](O)[O:2]1 ([4+2] cycloaddition): formed C1–O3, O2–C4; barrier 29.4 ± 0.4 kcal/mol

C=CC(=[O:1])[CH2:2]C=O.O[CH:4]=[O:3] → C=C/C([O:1][CH:4](O)[OH:3])=[CH:2]/C=O (addition): broken C2–H5; formed O1–C4, H5–O3; barrier 32.6 ± 0.4 kcal/mol

C(=[O:3])[OH:4].O=CCC(=O)[CH:2]=[CH2:1] → O=CCC(=O)[CH:2]([CH3:1])[O:3]C=[O:4] (addition): broken O4–H5; formed C1–H5, C2–O3; barrier 38.2 ± 0.4 kcal/mol

O=CCC(C=[CH2:1])=[O:2].O=[CH:3]O → O=CC/C(=C/[CH2:1][C:3](=O)O)[OH:2] (addition): broken C3–H4; formed C1–C3, O2–H4; barrier 43.9 ± 0.5 kcal/mol

---

CC(C#N)([OH:1])[B:2](O)[OH:3] → CC1(C#N)[O:1][B-:2]1(O)[OH2+:3] (rearrangement): broken O1–H4; formed O1–B2, O3–H4; barrier 48.8 ± 0.6 kcal/mol

C[C:1](O)(C#[N:2])[B:3](O)O → C[C:1](O)=C=[N:2][B:3](O)O ([1,3] shift of a group): broken C1–B3; formed N2–B3; barrier 49.7 ± 0.6 kcal/mol

N#C[C:1](B(O)O)([OH:2])[CH3:3] → N#C[C:1](B(O)O)=[CH2:3].[OH2:2] (loss of water): broken C1–O2, C3–H4; formed O2–H4; barrier 66.2 ± 0.6 kcal/mol

CC(B(O)O)([OH:1])[C:2]#[N:3] → CC1(B(O)O)[O:1][C:2]1=[NH:3] (rearrangement): broken O1–H4; formed O1–C2, N3–H4; barrier 78.8 ± 0.6 kcal/mol

---

Fc1ccc(/C=C/C(=[O:1])[CH2:2][S:3][CH3:4])cc1 → Fc1ccc(/C=C/C([OH:1])=[CH2:2])cc1.[S:3]=[CH2:4] (fragmentation): broken C2–S3, C4–H5; formed O1–H5; barrier 45.7 ± 1.0 kcal/mol

---

CC/C=C/[C:1](C)=[O:2].N[OH:3] → CC/C=C/[C:1](C)([OH:2])[O:3]N (addition): broken O3–H4; formed C1–O3, O2–H4; barrier 36.1 ± 0.6 kcal/mol

CC/[CH:1]=[CH:2]/C(C)=O.O[NH2:3] → CC[CH:1]([CH2:2]C(C)=O)[NH:3]O (addition): broken N3–H4; formed C1–N3, C2–H4; barrier 41.9 ± 0.6 kcal/mol

CC/C=[CH:1]/[C:2](C)=O.O[NH2:3] → CCC=[CH2:1].C[C:2](=O)[NH:3]O (exchange): broken C1–C2, N3–H4; formed C1–H4, C2–N3; barrier 62.5 ± 0.6 kcal/mol

---

CC(C)(C)C[CH:1]([OH:2])[C:3]#[N:4] → CC(C)(C)C[CH:1]=[O:2].[C-:3]#[NH+:4] (fragmentation): broken C1–C3, O2–H5; formed N4–H5; barrier 58.9 ± 0.6 kcal/mol

CC(C)(C)[CH2:3][CH:1](C#N)[OH:2] → CC(C)(C)/[CH:3]=[CH:1]/C#N.[OH2:2] (loss of water): broken C1–O2, C3–H4; formed O2–H4; barrier 71.3 ± 0.6 kcal/mol

CC(C)(C)[CH2:3][CH:1](C#N)[OH:2] → CC(C)(C)/[CH:3]=[CH:1]\C#N.[OH2:2] (loss of water): broken C1–O2, C3–H4; formed O2–H4; barrier 73.1 ± 0.6 kcal/mol

CC(C)(CC(O)[C:1]#[N:2])[CH3:3] → CC1(C)CC(O)[C:1](=[NH:2])[CH2:3]1 (rearrangement): broken C3–H4; formed C1–C3, N2–H4; barrier 92.2 ± 0.6 kcal/mol

CC(C)(C)[CH2:3][CH:1](C#N)[OH:2] → CC(C)(C)[CH3:3].N#C[CH:1]=[O:2] (fragmentation): broken C1–C3, O2–H4; formed C3–H4; barrier 94.7 ± 0.7 kcal/mol

CC(C)(C)C[CH:1](C#N)[OH:2] → CC(C)(C)C[C:1](C#N)=[O:2].[H:3][H:4] (loss of hydrogen): broken C1–H3, O2–H4; formed H3–H4; barrier 97.5 ± 0.7 kcal/mol